Partners for CS(=O)(=O)CC(=O)O: lowest computed barriers found (gas phase, electronic energies; relative to separate molecules; closed-shell steps only; from a machine-learned potential, ±0.7 kcal/mol)

| partner | products | barrier (kcal/mol) | reaction energy (kcal/mol) |
|---|---|---|---|
| methanethiol | CSS(C)(=O)(O)CC(=O)O | 47 | 46 |
| phosphine | CS(=O)(=O)CC(O)OP | 73 | -4 |
| ozone | CS(=O)(=O)CC1(O)OOOO1 | 33 | 20 |
| isoprene | C=CC(C)(C)OS(C)(=O)=CC(=O)O | 46 | 19 |
| vinyl alcohol | CS(=O)(=O)CC(O)(O)CC=O | 30 | -11 |
| methylamine | CNC(O)(O)CS(C)(=O)=O | 25 | -5 |
| hydrogen cyanide | CS(=O)(=O)CC(=O)OC=N | 23 | -3 |
| hydroxyborane | CS(=O)(=O)CC(O)OBO | 14 | -36 |